[1,3] shift of a group: 10 computed examples (gas phase, electronic energies; closed-shell steps only; machine-learned potential)

reaction energy, barrier in kJ/mol
CC1(C#CN)CNO1 | CC1=C=C(N)ONC1 | -30 ± 2 | 213 ± 3
CC(O)N1CCC=C1Br | C[C@H](O)[C@@H]1CCN=C1Br | -31 ± 3 | 286 ± 9
CCC1B(O)N1CN | CCC1[NH2+]CN=[B-]1O | -7 ± 3 | 163 ± 3
CC(Br)C(=C=S)C(=O)O | C/C=C(/C(=O)O)C(=S)Br | 6 ± 3 | 160 ± 3
CC=C=CO/C(=N/C)SC | CC=C=CN(C)C(=O)SC | -109 ± 3 | 184 ± 3
F[B-](F)(F)/[NH+]=C\Br | FB(F)NC(F)Br | 37 ± 2 | 179 ± 2
CN/C(=N\C(C)C)OC | CNC(=O)N(C)C(C)C | -90 ± 3 | 229 ± 3
O=CC1(C(=O)Br)CC1 | O=CC1=C(Br)OCC1 | 9 ± 2 | 197 ± 2
C=CC(C)(C)C(Br)/C=C/O | C=CC(C)(C)/C=C/C(O)Br | 7 ± 3 | 129 ± 3
O=C1CC(P)CCS1 | PC1CCOC(=S)C1 | 61 ± 2 | 338 ± 3